Isomers, calculated energies in eV (gas phase, no zero-point energy; best shapes found; machine-learned potential, ±0.03 eV)

CCC/C=C/[SiH2]S(C)(=O)=O  0.00
CS(=O)(=O)[SiH2]CC1CCC1  0.26
CS(=O)(O)=[SiH]CC1CCC1  1.79
C=S(=O)(O)[SiH2]CC1CCC1  2.12
CS1(=O)(O)[SiH2]CC12CCC2  2.82

CC1=C2[C@H](CC[C@H]2F)CN1  0.00
C=C[C@@H](F)C1=CCN[C@H]1C  0.88
C=C[C@@H](F)C1=C[CH-][NH2+][C@H]1C  2.73
C=CC(F)C1=CC[NH2+][C-]1C  2.89